Calculated reaction energies (electronic energies, gas phase; relative to separate molecules; products apart, ions in contact; closed-shell steps only)

CC#C/C=[NH+]/CN
- CC#CC1NC[NH2+]1: energy change 102 ± 2 kJ/mol  (ring closure (ring of 4))
- CC#CCNC=[NH2+]: energy change -58 ± 2 kJ/mol  ([1,3] hydrogen shift)
- CC=C=CNC=[NH2+]: energy change -57 ± 2 kJ/mol  ([1,5] hydrogen shift)
- CC#CC1=[NH+]C1.N: energy change 200 ± 2 kJ/mol  (loss of ammonia)

---

C[C@@]1(CO)CC[C@@H]1C=O
- C[C@@]12CC[C@@H]1[C@@H](O)OC2: energy change -36 ± 2 kJ/mol
- C[C@@]12CC[C@@H]1[C@H](O)OC2: energy change -24 ± 2 kJ/mol
- C/C(=C/O)CC/C=C/O: energy change 8 ± 2 kJ/mol
- C=C(CO)CC/C=C/O: energy change 33 ± 2 kJ/mol
- C=C(C)CO.C=CC=O: energy change 87 ± 2 kJ/mol  (retro-[2+2] cycloaddition)
- CC1(CO)CC/C1=C/O: energy change 25 ± 2 kJ/mol  ([1,3] hydrogen shift)
- CC1(COC=O)CCC1: energy change -45 ± 2 kJ/mol
- C[C@@]1(O)CCC[C@@H]1C=O: energy change -89 ± 2 kJ/mol

---

CO[C@@H](C)[C@](N)(Cl)CS
- COC(C)C(=[NH2+])CS.[Cl-]: energy change 25 ± 3 kJ/mol  (dissociation)
- COC(C)/C(N)=C/S.Cl: energy change 61 ± 3 kJ/mol  (loss of hydrogen chloride)
- C=CC(N)(Cl)CS.CO: energy change 103 ± 3 kJ/mol  (loss of methanol)
- C=S.CO[C@@H](C)[C@H](N)Cl: energy change 125 ± 3 kJ/mol

---

CSC(C)(CCF)C(=O)C#N
- C/C(CCF)=C(\O)C#N.C=S: energy change 129 ± 3 kJ/mol
- C=CC(C)(SC)C(=O)C#N.F: energy change 57 ± 3 kJ/mol  (loss of hydrogen fluoride)
- C=CF.CS/C(C)=C(/O)C#N: energy change 126 ± 3 kJ/mol
- CS/C(C)=C\CF.N=C=C=O: energy change 281 ± 4 kJ/mol
- C=C(CCF)SC.N=C=C=O: energy change 278 ± 3 kJ/mol

---

C=C1C=C(C)CC1=C
- CC1=CC2=C(CC2)C1: energy change 104 ± 1 kJ/mol  (ring closure (ring of 4))
- C=C1C[C@@H]2C[C@@H]2C1=C: energy change 53 ± 1 kJ/mol
- C=C1C=C(C)C=C1C: energy change -15 ± 1 kJ/mol  ([1,5] hydrogen shift)
- C=C1C=C(C)C(=C)C1: energy change -12 ± 1 kJ/mol  ([1,5] hydrogen shift)

---

C=C1CP(C(=C)C)C(N)O1
- C=C(C)P(C=N)CC(C)=O: energy change -8 ± 3 kJ/mol
- C=C(O)CP(C=N)C(=C)C: energy change 26 ± 3 kJ/mol
- C=C(O)/C=P(=C\N)/C(=C)C: energy change 187 ± 3 kJ/mol

---

CC(C)=CC(C)OC(=O)N=O
- C/C=C/C(C)(C)OC(=O)N=O: energy change 7 ± 9 kJ/mol  ([3,3] sigmatropic shift)
- CC(=O)C=C(C)C.O=C=NO: energy change 8 ± 9 kJ/mol

---

CC(S)ON=S.NCC=C=CO
- CC(ON=S)S/C(=C\O)CCN: energy change -180 ± 4 kJ/mol  (addition)

---

CCS[C@@H]1C[C@H]1C
- CC/C=C/SCC: energy change -27 ± 2 kJ/mol
- C=CC(C)SCC: energy change -25 ± 2 kJ/mol

---

CCC1(F)[SiH2]CN1C
- CCC1(F)[SiH-]C[NH+]1C: energy change 137 ± 2 kJ/mol  (hydrogen shift)
- C/C=C(\F)[SiH2]CNC: energy change 6 ± 2 kJ/mol

---

N#C/N=C\S.N=N[C@@H]1C[C@@H]1F
- FC1CC=NNC(/N=C\S)=N1: energy change -225 ± 3 kJ/mol

---

CC[Si@@](C)(/C(C)=C\F)[C@@H](C)F
- C#CC.CC[Si@@](C)(F)[C@@H](C)F: energy change -41 ± 3 kJ/mol
- CC[C@@H](C)[Si@](C)(F)/C(C)=C\F: energy change -203 ± 3 kJ/mol
- C=C[Si](C)(CC)/C(C)=C\F.F: energy change 46 ± 3 kJ/mol  (loss of hydrogen fluoride)
- C=CF.CC/[Si](C)=C(\C)CF: energy change 217 ± 3 kJ/mol
- CC.CC(=C/F)/[Si](C)=C(/C)F: energy change 210 ± 3 kJ/mol  (loss of ethane)